Isomers, calculated energies in kJ/mol (gas phase, no zero-point energy; best shapes found; from a machine-learned potential, ±3 kJ/mol)

CC(=C=NN)C(=O)CN  0
COC(=C=C=NN)CN  138
CO/C(C#CNN)=C\N  150